[4+2] cycloaddition, calculated (gas phase, no zero-point energy; relative to separate molecules; ±3 kJ/mol)

(barrier, reaction energy; kJ/mol)
C=C/C=C/OC.N#CCCBr → COC1C=CCC(CCBr)=N1: 111, -95
BrCc1ccncc1.C=CC=C → C=C[C@H]1C[C@@H]2C=C(CBr)[C@H]1C=N2: 122, -21
C=C1OC1S.O=C(Cl)/N=C\Cl → S[C@H]1O[C@]12COC(Cl)=N[C@H]2Cl: 143, -115
N#CCCBr.c1ccoc1 → BrCCC1=N[C@H]2C=C[C@@H]1O2: 143, +61
C=CN(C)C.Fc1ccc(CBr)cc1 → CN(C)[C@H]1C[C@@H]2C=C(F)[C@H]1C=C2CBr: 151, +23
C1=CCC=C1.CC(=O)NCBr → C[C@]1(NCBr)O[C@@H]2C=C[C@H]1C2: 152, +29